Computed reactions and their energies (gas phase, no zero-point energy; relative to separate molecules; products apart, ions in contact; closed-shell steps only; from a machine-learned potential)

reactant: NC#[C:5][C:4]1(F)[N:2](C=[CH2:1])[O:3]1
product: NC#[C:5][CH2:1]/C=[N:2]\[C:4](F)=[O:3]
bonds: broken N2–O3, C4–C5; formed C1–C5
reaction energy: -67.1 ± 0.7 kcal/mol

reactant: NC#C[C:4]1(F)[N:2](C=[CH2:1])[O:3]1
product: C1=[N:2][CH2:1]1.NC#C[C:4](F)=[O:3]
bonds: broken N2–O3, N2–C4; formed C1–N2
reaction energy: -19.3 ± 0.6 kcal/mol

reactant: N[C:4]#C[C:3]1(F)O[N:2]1C=[CH2:1]
product: N[C:4]1=C=[C:3](F)O[N:2]=C[CH2:1]1
bonds: broken N2–C3; formed C1–C4
reaction energy: -17.0 ± 0.7 kcal/mol

reactant: C=CN1[O:1][C:2]1(F)C#CN
product: C=CN([O-:1])[C:2](F)=C=C=[NH2+]
bonds: broken O1–C2
reaction energy: -3.5 ± 0.6 kcal/mol


reactant: C#C/C(=C/N)[SH:1].OCSC#[C:2]F
product: C#C/C(=C/N)[S-:1].OC[S+]=C=[CH:2]F
bonds: broken S1–H3; formed H3–C2
reaction energy: +4.7 ± 2.2 kcal/mol

reactant: C#C/[C:2](S)=[CH:1]/N.OC[S:3]C#[C:4]F
product: C#C[C:2]1(S)[CH:1](N)[S+:3](CO)[C-]=[C:4]1F
bonds: formed C1–S3, C2–C4
reaction energy: -10.3 ± 0.8 kcal/mol


reactant: CC1=CCC(C)/C1=[N:3]/[CH2:2][CH3:1]
product: CC1=CCC(C)C1=[NH:3].[CH2:1]=[CH2:2]
bonds: broken C1–H4, C2–N3; formed N3–H4
reaction energy: +17.5 ± 0.7 kcal/mol


reactant: CC[C@](O)(F)[C@H]([OH:1])[NH:2]C
product: CC[C@](O)(F)[C@H]([O-:1])[NH2+:2]C
bonds: broken O1–H3; formed N2–H3
reaction energy: +23.2 ± 0.6 kcal/mol

reactant: CC[C@:1]([C@H](O)NC)([OH:2])[F:3]
product: CC[C:1](C(O)NC)=[O:2].[FH:3]
bonds: broken C1–F3, O2–H4; formed F3–H4
reaction energy: +10.9 ± 0.6 kcal/mol

reactant: CC[C@](O)(F)[C@H:1]([OH:2])[NH:3]C
product: CCC(O)(F)/[CH:1]=[N:3]/C.[OH2:2]
bonds: broken C1–O2, N3–H4; formed O2–H4
reaction energy: +12.7 ± 0.6 kcal/mol